[4+2] cycloaddition, calculated (gas phase, electronic energies; relative to separate molecules; ±0.8 kcal/mol)

barrier in kcal/mol
- C=C=C=CC=O.N=CC(N)C=O → N=C[C@@H](N)[C@@H]1OCC#C[C@@H]1C=O: 29.7
- C=NC(O)=S.O=c1ccos1 → O=C1SO[C@@H]2CN=C(O)S[C@H]12: 20.4
- C#CC=C=NC.C1=CC12C[SiH2]2 → C/N=C1\C=C=C[C@@H]2[C@H]1[C@]21C[SiH2]1: 18.0
- C=C=C=CC=O.N=CC(N)C=O → N=C[C@@H](N)[C@H]1CC#C[C@H](C=O)O1: 36.3
- C/C=C/C=S.Sc1ccco1 → C[C@@H]1C=CS[C@H]2C=C(S)O[C@@H]12: 17.7
- CC(S)C=N.Nc1conn1 → C[C@@H](S)[C@H]1N[C@@H]2ON1N=C2N: 24.0
- C=C(S)C#CCl.C=C1[C@@H](C)[C@@H]1Cl → C[C@H]1[C@H](Cl)[C@@]12CCC(S)=C=C2Cl: 23.7
- C=CC=C(C)C.COC(O)N=N → COC(O)N1NCC=CC1(C)C: 20.8
- C=NC(O)=S.O=c1ccos1 → OC1=NCC2(C=COS2)OS1: 46.6
- C=C(S)C#CCl.C=C1[C@@H](C)[C@@H]1Cl → C[C@H]1[C@H](Cl)[C@@]12CC(S)=C=C(Cl)C2: 23.8
- C=NC(O)=S.O=c1ccos1 → O=C1SO[C@@H]2SC(O)=NC[C@H]12: 12.5